Calculated barriers (gas phase, electronic energies; relative to separate molecules)

reactant: CN1C=C1SN
product: [CH2-][N+]1=C(SN)C1
barrier: 2.22 ± 0.02 eV

reactant: CN1C=C1SN
product: C=[N+]1[CH-]C1SN
barrier: 2.51 ± 0.02 eV

---

reactant: CC(C)SCC[SiH3]
product: C=C.CC(C)S[SiH3]
barrier: 2.35 ± 0.02 eV

reactant: CC(C)SCC[SiH3]
product: C=C[SiH3].CC(C)S
barrier: 3.21 ± 0.02 eV

---

reactant: CC1(C)C(=C=O)C1O
product: CC(C)(C#CO)C=O
barrier: 1.62 ± 0.01 eV

reactant: CC1(C)C(=C=O)C1O
product: CC(C)(C=O)C=C=O
barrier: 1.64 ± 0.01 eV

reactant: CC1(C)C(=C=O)C1O
product: C=C(C)C(O)C#CO
barrier: 2.37 ± 0.01 eV

reactant: CC1(C)C(=C=O)C1O
product: C=C(C)C(O)C=C=O
barrier: 2.58 ± 0.01 eV

reactant: CC1(C)C(=C=O)C1O
product: CC1(C)C=C1C(=O)O
barrier: 2.80 ± 0.02 eV

---

reactant: CN(P)/N=C\Cl.NC1C=CC1=O
product: CN(P)N[C@@H](Cl)[C@H]1C=C(N)C1=O
barrier: 1.85 ± 0.04 eV

reactant: CN(P)/N=C\Cl.NC1C=CC1=O
product: CN(/N=C\Cl)P[C@@H]1CC(=O)[C@@H]1N
barrier: 2.41 ± 0.04 eV